Computed reactions, easiest found (gas phase, no zero-point energy; products apart; from a machine-learned potential)

reaction, reaction energy, barrier (kcal/mol)
CCN=C=C=C=O>>C=C.N#CC=C=O  7.1 ± 0.5  47.0 ± 0.5
CCN=C=C=C=O>>CCC1=NC1=C=O  34.5 ± 0.5  67.0 ± 2.1
CCN=C=C=C=O>>C/C=N/C#CC=O  17.3 ± 0.5  74.8 ± 0.6
CCN=C=C=C=O>>O=C=CC1=NCC1  2.0 ± 0.5  96.5 ± 0.5
C/N=C1\OCC1C(C)=S>>C=O.CN=C=CC(C)=S  24.8 ± 0.6  52.5 ± 0.7
C/N=C1\OCC1C(C)=S>>C/N=C1\OC\C1=C(\C)S  1.9 ± 0.6  58.8 ± 0.6
C/N=C1\OCC1C(C)=S>>C/N=C1\OC\C1=C(/C)S  -0.1 ± 0.6  60.9 ± 0.7
C/N=C1\OCC1C(C)=S>>C=C(S)C1CO/C1=N\C  4.3 ± 0.6  62.0 ± 0.6
C/N=C1\OCC1C(C)=S>>CN=C=C(CO)C(C)=S  2.2 ± 0.6  78.6 ± 0.6